Computed reactions, easiest found (gas phase, no zero-point energy; reactants and products apart; closed-shell steps only)

Reactions of CC1(C)N=C(S)OC(N)O1

| product | reaction energy (kJ/mol) | barrier (kJ/mol) | kind |
|---|---|---|---|
| CC(C)=NC(=O)S.NC=O | 1 ± 3 | 69 ± 3 | retro-[4+2] cycloaddition |
| CC1(C)NC(=S)OC(N)O1 | -24 ± 3 | 126 ± 3 | [1,3] hydrogen shift |
| CC(C)(N=C=S)OC(N)O | 3 ± 3 | 179 ± 3 |  |
| CC(C)(O)/N=C(/S)OC=N | 84 ± 3 | 261 ± 3 |  |

Reactions of C=C(C)/C=N/Cl.C=C(C)C(C)=N

| product | reaction energy (kJ/mol) | barrier (kJ/mol) | kind |
|---|---|---|---|
| CC1=C(C)NCC(C)(/C=N/Cl)C1 | -127 ± 4 | 131 ± 4 | [4+2] cycloaddition |

Reactions of N=CSC(=C=C=O)C=O

| product | reaction energy (kJ/mol) | barrier (kJ/mol) | kind |
|---|---|---|---|
| C#N.O=C=CC(=S)C=O | -60 ± 3 | 67 ± 3 | loss of hydrogen cyanide |

Reactions of C[C@@H]1CC[C@@H](CO)S1

| product | reaction energy (kJ/mol) | barrier (kJ/mol) | kind |
|---|---|---|---|
| C=CCCC(S)CO | 103 ± 2 | 306 ± 3 |  |
| C=C1CCC(C)S1.O | 45 ± 2 | 319 ± 2 | loss of water |
| CC(S)CC/C=C\O | 79 ± 2 | 320 ± 9 |  |
| CC(S)C/C=C/CO | 91 ± 2 | 342 ± 9 |  |
| C=O.CC1CCCS1 | 94 ± 2 | 394 ± 2 | loss of formaldehyde |